[R]c1ccco1 with hydrogen sulfide (addition): computed barriers against R (electronic energies, gas phase; relative to separate molecules; lowest routes found; from a machine-learned potential, ±3 kJ/mol)

R = trimethylsilyl: C[Si](C)(C)c1ccco1.S → C[Si](C)(C)C1=CC(S)CO1

R,barrier / kJ/mol,reaction energy / kJ/mol
acetamido,163,-22
cyclobutyl,177,-16
isopropyl,177,-13
trimethylsilyl,188,-8
dimethylphosphino,190,-10
cyanomethyl,192,-12
silyl,197,-6
difluoromethyl,206,-9
dihydroxyboryl,216,5